[1,4] hydrogen shift: 10 computed examples (gas phase, no zero-point energy; closed-shell steps only; machine-learned potential)

(barrier, reaction energy; kcal/mol)
CC1ON=C=C1NO → CC1ON=C/C1=[NH+]\[O-]: 3.6 ± 0.6, -41.8 ± 0.6
COC(=C=S)SC → C=[S+]/C(=C/[S-])OC: 38.9 ± 2.1, 15.3 ± 2.1
COC(=C=S)SC → C=[O+]/C(=C/[S-])SC: 39.5 ± 0.5, 27.0 ± 2.1
CCC/C(C)=C(\Cl)N(C)P → CCCC(C)/C(Cl)=[N+](/C)[PH-]: 39.8 ± 0.7, 13.9 ± 0.7
C/C=C(CCC)/C(O)=C/NN → CCC/C(CC)=C([O-])\C=[NH+]/N: 44.3 ± 0.8, 13.8 ± 0.8
CC/N=C(\CCl)C(C)=N → C=C([NH-])/C(CCl)=[NH+]/CC: 49.4 ± 0.6, 32.9 ± 2.1
C=CN=C=C=C=C=O → C=C=[N+]=C=CC#C[O-]: 53.2 ± 2.1, 24.8 ± 2.1
CCC1=C(C)N(N)CC(C)=N1 → CCC1=NC(C)C[N+](=N)[C-]1C: 58.2 ± 0.8, 4.7 ± 0.8
CN/C(C=N)=C(/C)S → C/N=C(\C=N)[C-](C)[SH2+]: 65.6 ± 0.6, 60.7 ± 0.6
CC(C)=C1OCN1C → CC(C)C1=[N+](C)[CH-]O1: 75.8 ± 0.6, 29.2 ± 0.6